Lowest calculated barriers found (gas phase, no zero-point energy; relative to separate molecules; ±2 kJ/mol)

C#N.N=CCC(F)(F)F

| product | barrier (kJ/mol) | reaction energy (kJ/mol) |
|---|---|---|
| N=CN/C=C/C(F)(F)F | 145 | -56 |
| N=C/N=C/CC(F)(F)F | 219 | -40 |
| C=NN/C=C/C(F)(F)F | 231 | 62 |
| FC(F)(F)CC1N=CN1 | 297 | 4 |

---

C#N.CC(=N)c1ccc(C#N)cc1

| product | barrier (kJ/mol) | reaction energy (kJ/mol) |
|---|---|---|
| C=C(NC=N)c1ccc(C#N)cc1 | 169 | -37 |
| CC(=N)[C@@]12C=C[C@@](C#N)(C=C1)C=N2 | 194 | 115 |
| CC(=N)[C@@]12C=C[C@@](C#N)(C=C1)N=C2 | 204 | 128 |
| CC(=N)C1=C=CC(C#N)=CC1C=N | 414 | 271 |

---

C#CC(C)=N.C#N

| product | barrier (kJ/mol) | reaction energy (kJ/mol) |
|---|---|---|
| C#CC(=C)NC=N | 144 | -42 |
| CC1=C=CN=CN1 | 167 | -38 |
| CC(N)=C=CC#N | 213 | -111 |
| C#C/C(C)=N/C=N | 214 | -27 |
| C=C=C(C)NC#N | 237 | -68 |

---

C#N.CC(=N)CC#N

| product | barrier (kJ/mol) | reaction energy (kJ/mol) |
|---|---|---|
| C=C(CC#N)NC=N | 157 | -39 |
| C/C(=C\C#N)NC=N | 159 | -58 |
| CC(=N)C=C=NC=N | 183 | 60 |
| C/C(CC#N)=N\C=N | 221 | -34 |